Isomers, calculated energies in eV (gas phase, no zero-point energy; best shapes found; machine-learned potential, ±0.02 eV)

CC1=C=CCNCC1  0.00
C#CC(C)CCN=C  0.05
C[C@@H]1C2=CCNC[C@H]21  0.08

---

CC1COCCB1Br  0.00
CC1CCOCB1Br  0.17
CC(Br)B1CCOC1  1.17
CC(Br)[B-]1=CC[OH+]C1  3.21